Reactions found by calculation (electronic energies, gas phase; reactants and products apart; closed-shell steps only)

FCC[CH2:2]C=[CH2:1].N1[C@H]2[C@H]([C:4]#[N:3])N12>>FCC/[CH:2]=C\[CH2:1][C:4]([C@H]1[C@@H]2NN21)=[NH:3]
broken C2–H5; formed C1–C4, H5–N3
energy change -11.8 ± 0.8 kcal/mol, Ea = 35.8 ± 0.8 kcal/mol

C(#[N:3])[C@H:4]1[C@@H]2NN21.FCCC[CH:2]=[CH2:1]>>FCCC[CH2:2][CH2:1][N:3]=C=[C:4]1C2NN21
broken C4–H5; formed C1–N3, C2–H5
energy change +20.0 ± 0.8 kcal/mol, Ea = 53.1 ± 0.9 kcal/mol

CCC(/C=C/CO)([SH:1])[CH:2]=[O:3]>>CC[C@@]1(/C=C/CO)[S:1][C@@H:2]1[OH:3]
broken S1–H4; formed S1–C2, O3–H4
energy change +3.6 ± 0.7 kcal/mol, Ea = 39.5 ± 0.7 kcal/mol

O=C[C:3](S)(/C=[CH:4]/CO)[CH2:2][CH3:1]>>O=C/[C:3](S)=C/[CH2:4]CO.[CH2:1]=[CH2:2]
broken C1–H5, C2–C3; formed C4–H5
energy change +19.3 ± 0.7 kcal/mol, Ea = 54.5 ± 0.7 kcal/mol

CC[C:1](/C=C/CO)([SH:2])[CH:3]=O>>CC[C:1](/C=C/CO)=[S:2].O=[CH2:3]
broken C1–C3, S2–H4; formed C3–H4
energy change +22.5 ± 0.7 kcal/mol, Ea = 74.3 ± 0.7 kcal/mol

C([NH:3][CH2:2][NH2:1])#[C:4]C1=NCCC1>>C(=[NH:3])=[CH:4]C1=NCCC1.[NH:1]=[CH2:2]
broken N1–H5, C2–N3; formed C4–H5
energy change +5.8 ± 0.7 kcal/mol, Ea = 36.8 ± 0.7 kcal/mol

NC[NH:1]C#CC1=[N:2]CCC1>>NC[N:1]=C=C=C1CCC[NH:2]1
broken N1–H3; formed N2–H3
energy change +1.2 ± 0.7 kcal/mol, Ea = 47.2 ± 0.7 kcal/mol

C(#C[NH:3][CH2:2][NH2:1])C1=NCCC1>>C(#C[N:3]=[CH2:2])C1=NCCC1.[NH3:1]
broken N1–C2, N3–H4; formed N1–H4
energy change +17.3 ± 0.7 kcal/mol, Ea = 47.2 ± 0.7 kcal/mol

NC[NH:1]C#C[C:2]1=NCC[CH2:3]1>>NC[N:1]=C=C=[C:2]=NCC[CH3:3]
broken N1–H4, C2–C3; formed C3–H4
energy change +16.8 ± 0.7 kcal/mol, Ea = 89.5 ± 0.7 kcal/mol

ClCN1C[CH:4]=C([CH2:3][O:2]C#[N:1])O1>>ClCN1C[CH:4]([N:1]=C=[O:2])C(=[CH2:3])O1
broken O2–C3; formed N1–C4
energy change -23.7 ± 0.8 kcal/mol, Ea = 23.8 ± 0.8 kcal/mol

C=CO[C:1](C)=[CH2:2].NC(=S)C(=[O:3])[OH:4]>>C=CO[C:1](C)([CH3:2])[O:3]C(C(N)=S)=[O:4]
broken O4–H5; formed C1–O3, C2–H5
energy change -21.3 ± 0.8 kcal/mol, Ea = 15.2 ± 0.8 kcal/mol

C=C(C)O[CH:2]=[CH2:1].O=C(O)C([NH2:3])=[S:4]>>C=C(C)O[CH2:2][CH2:1][S:4]C(C(=O)O)=[NH:3]
broken N3–H5; formed C1–S4, C2–H5
energy change -12.0 ± 0.8 kcal/mol, Ea = 33.3 ± 0.8 kcal/mol

C=COC(=[CH2:1])[CH3:2].O=C(O)C([NH2:3])=[S:4]>>C=COC([CH3:1])=[CH2:2].O=C(O)C(=[NH:3])[SH:4]
broken C2–H5, N3–H6; formed C1–H6, H5–S4
energy change +8.5 ± 0.8 kcal/mol, Ea = 37.2 ± 0.8 kcal/mol

C=C(C)O[CH:2]=[CH2:1].O=C(O)C(=S)[NH2:3]>>C=C(C)O[CH2:2][CH2:1][NH:3]C(=S)C(=O)O
broken N3–H4; formed C1–N3, C2–H4
energy change -21.8 ± 0.8 kcal/mol, Ea = 71.8 ± 0.8 kcal/mol

C[C:1](=O)[C:2](=O)[C:3](=S)[Br:4]>>C[C:1](=O)[Br:4].O=[C:2]=[C:3]=S
broken C1–C2, C3–Br4; formed C1–Br4
energy change +36.0 ± 2.1 kcal/mol, Ea = 46.0 ± 0.6 kcal/mol

C[C:1](=O)[C:2](=O)[C:3](=S)[Br:4]>>C[C:1](=O)[C:3](=S)[C:2](=O)[Br:4]
broken C1–C2, C3–Br4; formed C1–C3, C2–Br4
energy change -6.2 ± 0.6 kcal/mol, Ea = 46.5 ± 0.6 kcal/mol

O=[C:2]([CH3:1])[C:3](=O)C(Br)=[S:4]>>O=[C:2]=[CH2:1].O=[C:3]=C(Br)[SH:4]
broken C1–H5, C2–C3; formed S4–H5
energy change +39.1 ± 0.6 kcal/mol, Ea = 50.8 ± 0.6 kcal/mol

O=C(C([CH3:1])=[O:2])[C:3](Br)=[S:4]>>O=C1C(=[CH2:1])[O:2][C:3]1(Br)[SH:4]
broken C1–H5; formed O2–C3, S4–H5
energy change +18.3 ± 0.6 kcal/mol, Ea = 60.8 ± 0.6 kcal/mol

O=C(C(=S)Br)C([CH3:1])=[O:2]>>O=C(C(=S)Br)C(=[CH2:1])[OH:2]
broken C1–H3; formed O2–H3
energy change +8.5 ± 0.6 kcal/mol, Ea = 70.9 ± 0.6 kcal/mol

C#CCC(=O)[CH:1]([OH:2])[O:3]C>>C#CCC(=O)[CH:1]=[O:2].C[OH:3]
broken C1–O3, O2–H4; formed O3–H4
energy change +19.1 ± 0.4 kcal/mol, Ea = 52.5 ± 0.4 kcal/mol

C#CCC(=[O:1])[CH:2](O)[O:3][CH3:4]>>C#CC/C([OH:1])=[CH:2]\O.[O:3]=[CH2:4]
broken C2–O3, C4–H5; formed O1–H5
energy change +29.1 ± 0.4 kcal/mol, Ea = 62.1 ± 0.4 kcal/mol

COC(O)C([CH2:3][C:2]#[CH:1])=[O:4]>>COC(O)c1[cH:3][cH:2][cH:1][o:4]1
broken C3–H5; formed C1–O4, C2–H5
energy change -28.3 ± 0.4 kcal/mol, Ea = 63.0 ± 0.4 kcal/mol

C#C[CH2:1]C(C(O)OC)=[O:2]>>C#C/[CH:1]=C(\C(O)OC)[OH:2]
broken C1–H3; formed O2–H3
energy change +6.2 ± 0.4 kcal/mol, Ea = 67.2 ± 0.4 kcal/mol

COC(O)[C:3]([CH2:2]C#[CH:1])=[O:4]>>CO[C@H](O)[C@@H:3]1[CH:2]=C=[CH:1][O:4]1
broken C2–H5; formed C1–O4, C3–H5
energy change +42.5 ± 0.4 kcal/mol, Ea = 69.8 ± 0.4 kcal/mol

O=C(C[C:2]#[CH:1])C(O)[O:3][CH3:4]>>O=C1C/[C:2](=[CH:1]/[CH3:4])[O:3]C1O
broken O3–C4; formed C1–C4, C2–O3
energy change -33.1 ± 0.4 kcal/mol, Ea = 84.0 ± 0.4 kcal/mol

COC(=O)c1c[n+]([CH3:2])[c-:1]n1C>>COC(=O)c1c[n+]([CH2-:2])[cH:1]n1C
broken C2–H3; formed C1–H3
energy change +30.4 ± 0.8 kcal/mol, Ea = 61.0 ± 0.8 kcal/mol

COC(=O)[c:1]1n(C)[c-][n+](C)[cH:2]1>>COC(=O)[CH:1]1N(C)[C]N(C)[C:2]1
broken C2–H3; formed C1–H3
energy change +51.6 ± 0.8 kcal/mol, Ea = 71.1 ± 0.8 kcal/mol

Cn1[c-][n+](C)[cH:2][c:1]1C(=O)O[CH3:3]>>CN1[C]N(C)[CH2:2][C:1]12C(=O)O[CH2:3]2
broken C3–H4; formed C1–C3, C2–H4
energy change +20.4 ± 0.8 kcal/mol, Ea = 76.3 ± 2.2 kcal/mol

COC(=O)c1n(C)[c-:1][n+:3](C)[cH:2]1>>COC(=O)C1=[CH:2]/[C:1](=[N:3]\C)N1C
broken C2–N3; formed C1–C2
energy change +24.0 ± 0.8 kcal/mol, Ea = 87.2 ± 0.8 kcal/mol

Cn1[c-][n+](C)cc1[C:1](=[O:2])[O:3][CH3:4]>>CN1[C]N(C)C([C:1][OH:2])=C1.[O:3]=[CH2:4]
broken C1–O3, C4–H5; formed O2–H5
energy change +87.9 ± 0.8 kcal/mol, Ea = 101.0 ± 0.8 kcal/mol